Reactions found by calculation (gas phase, electronic energies; relative to separate molecules; products apart, ions in contact; closed-shell steps only)

c1ccc2c(S([CH3:1])=[O:2])c[nH]c2c1>>c1ccc2c([S+]([CH2-:1])[OH:2])c[nH]c2c1
broken C1-H3; formed O2-H3
activation energy 50 ± 1 kcal/mol, energy change 28 ± 1 kcal/mol

CS(c1c[nH:1]c2ccccc12)=[O:2]>>C[S+]([c-]1c[n:1]c2ccccc21)[OH:2]
broken N1-H3; formed O2-H3
activation energy 69 ± 1 kcal/mol, energy change 23 ± 1 kcal/mol

C[S:3](c1c[nH:2][c:1]2ccccc12)=[O:4]>>C[S:3]/C(C=[NH:2])=C1/C=CC=C[C:1]1=[O:4]
broken C1-N2, S3-O4; formed C1-O4
activation energy 113 ± 1 kcal/mol, energy change 25 ± 1 kcal/mol

---

CC1([CH:2]([O:1]C)[OH:3])CC1>>CC1([CH:2]=[O:3])CC1.C[OH:1]
broken O1-C2, O3-H4; formed O1-H4
activation energy 44 ± 1 kcal/mol, energy change 11 ± 1 kcal/mol

COC(O)[C:1]1(C)[CH2:2][CH2:3]1>>CO[C@@H](O)[C@@H:1](C)[CH:2]=[CH2:3]
broken C1-C3, C2-H4; formed C1-H4
activation energy 71 ± 1 kcal/mol, energy change -6 ± 1 kcal/mol

C[C:4]1([CH:3](O)[O:2][CH3:1])C[CH2:5]1>>C[C:4]1=[CH:5]C1.O[CH:3]=[O:2].[CH4:1]
broken C1-O2, C3-C4, C5-H6; formed C1-H6
activation energy 100 ± 1 kcal/mol, energy change 35 ± 1 kcal/mol

---

CC1(CC[OH:1])C[NH:2][CH2:3]1>>CC1(C[NH2:2])CC[O:1][CH2:3]1
broken O1-H4, N2-C3; formed O1-C3, N2-H4
activation energy 70 ± 1 kcal/mol, energy change -15 ± 1 kcal/mol

CC1([CH2:1][CH2:2][OH:3])CNC1>>CC1([CH:1]=[CH2:2])CNC1.[OH2:3]
broken C1-H4, C2-O3; formed O3-H4
activation energy 74 ± 1 kcal/mol, energy change 15 ± 1 kcal/mol

CC1([CH2:1][CH2:2][OH:3])CNC1>>CC1([CH3:1])CNC1.[CH2:2]=[O:3]
broken C1-C2, O3-H4; formed C1-H4
activation energy 79 ± 1 kcal/mol, energy change 21 ± 1 kcal/mol

OCC[C:2]1([CH3:1])CN[CH2:3]1>>OCC[C:2](CN[CH3:3])=[CH2:1]
broken C1-H4, C2-C3; formed C3-H4
activation energy 100 ± 1 kcal/mol, energy change -3 ± 1 kcal/mol

---

CC[C@@]1(C)CS[C@@:1]1(N)[Br:2]>>CCC1(C)CS[C:1]1=[NH2+].[Br-:2]
broken C1-Br2
activation energy 12 ± 1 kcal/mol, energy change -2 ± 1 kcal/mol

CC[C@@:1]1(C)[CH2:2][S:3][C@@:4]1(N)Br>>CC/[C:1](C)=[C:4](/N)Br.[CH2:2]=[S:3]
broken C1-C2, S3-C4
activation energy 46 ± 1 kcal/mol, energy change 31 ± 1 kcal/mol

CC[C@@:1]1(C)[CH2:2][S:3][C@@:4]1(N)Br>>CC[C:1](C)=[CH2:2].N[C:4](Br)=[S:3]
broken C1-C4, C2-S3
activation energy 64 ± 1 kcal/mol, energy change 12 ± 1 kcal/mol

CC[C@@:1]1(C)CS[C@:2]1(Br)[NH2:3]>>CC[CH:1](C)CS[C:2](Br)=[NH:3]
broken C1-C2, N3-H4; formed C1-H4
activation energy 94 ± 1 kcal/mol, energy change -3 ± 1 kcal/mol

---

Br[C:2](C1CS1)=[S:1].O1[CH:4]2[C-]([OH:3])[S+:5]12>>Br[C@:2]([C@H]1CS1)([SH:1])[C@@H:4]1O[S:5]C1=[O:3]
broken O3-H6, C4-S5; formed S1-H6, C2-C4
activation energy 8 ± 1 kcal/mol, energy change -44 ± 1 kcal/mol

BrC(=[S:1])[CH:2]1CS1.O[C-:3]1[CH:4]2O[S+:5]12>>O[C:3]1([S:1]/C(Br)=[C:2]2\CS2)[CH2:4]O[S:5]1
broken C2-H6, C4-S5; formed S1-C3, H6-C4
activation energy 31 ± 1 kcal/mol, energy change -15 ± 1 kcal/mol

Br[C:2](C1CS1)=[S:1].O1C2[C-]([OH:3])[S+]12>>Br[C@:2]([C@H]1CS1)([SH:1])[O:3][C-]1C2O[S+]12
broken O3-H4; formed S1-H4, C2-O3
activation energy 33 ± 1 kcal/mol, energy change -12 ± 1 kcal/mol

---

CSC1(P)[CH2:3][S:4]1.O=C1NO[C:1]2=[C:2]1C2>>CS[C@@]1(P)[CH2:3][C@@:2]23C[C@@:1]2(ONC3=O)[S:4]1
broken C3-S4; formed C1-S4, C2-C3
activation energy 42 ± 2 kcal/mol, energy change -88 ± 1 kcal/mol

---

C[C@H]1[C@@H]2C[C@H]1[C@H:1]([F:2])[NH:3]2>>C[C@H]1[C@@H]2C[C@H]1[CH:1]=[N:3]2.[FH:2]
broken C1-F2, N3-H4; formed F2-H4
activation energy 44 ± 1 kcal/mol, energy change 18 ± 1 kcal/mol

C[C@H]1[C@H]2N[C@@H:3](F)[C@@H:2]1[CH2:1]2>>C[C@H]1[C@H]([CH3:1])N[C:3](F)=[CH:2]1
broken C1-C2, C3-H4; formed C1-H4
activation energy 72 ± 2 kcal/mol, energy change -13 ± 1 kcal/mol

C[C@@H]1[C@@H]2[C@H](F)[NH:3][C@H:1]1[CH2:2]2>>C[C@@H]1[C@H]([C@H](F)[NH2:3])[CH:2]=[CH:1]1
broken C1-N3, C2-H4; formed N3-H4
activation energy 82 ± 1 kcal/mol, energy change 4 ± 1 kcal/mol

C[C@@H:1]1[C@H]2C[C@@H:2]1[NH:3][C@H]2F>>C[CH2:1][C@H]1C[CH:2]=[N:3][C@H]1F
broken C1-C2, N3-H4; formed C1-H4
activation energy 91 ± 1 kcal/mol, energy change -18 ± 1 kcal/mol

C[C@@H]1[C@@H]2[C@H](F)[NH:3][C@H:1]1[CH2:2]2>>C[C@@H]1[C@@H]([CH3:2])[C@H](F)[N:3]=[CH:1]1
broken C1-C2, N3-H4; formed C2-H4
activation energy 94 ± 1 kcal/mol, energy change -20 ± 1 kcal/mol

---

CC[N:1](C)[CH:2](C(C)=S)[OH:3]>>CC(=S)[CH:2]=[O:3].CC[NH:1]C
broken N1-C2, O3-H4; formed N1-H4
activation energy 38 ± 1 kcal/mol, energy change 17 ± 1 kcal/mol

CCN(C)[CH:1](O)C(C)=[S:2]>>CCN(C)/[C:1](O)=C(/C)[SH:2]
broken C1-H3; formed S2-H3
activation energy 61 ± 1 kcal/mol, energy change 3 ± 1 kcal/mol

CCN(C)C(O)C([CH3:1])=[S:2]>>CCN(C)C(O)C(=[CH2:1])[SH:2]
broken C1-H3; formed S2-H3
activation energy 65 ± 1 kcal/mol, energy change 5 ± 1 kcal/mol

CC(=S)C(O)[N:3](C)[CH2:2][CH3:1]>>CC(=S)C(O)[NH:3]C.[CH2:1]=[CH2:2]
broken C1-H4, C2-N3; formed N3-H4
activation energy 76 ± 1 kcal/mol, energy change 22 ± 1 kcal/mol